Calculated reactions, lowest barriers found (gas phase, no zero-point energy; products apart; machine-learned potential, ±0.03 eV)

# CC(Br)(Br)[C@@]1(N)C[C@H]1O

| product | reaction energy (eV) | barrier (eV) |
|---|---|---|
| Br.C=C(Br)[C@@]1(N)C[C@H]1O | 0.95 | 2.14 |
| CC(Br)(Br)C(=N)CCO | -0.52 | 2.40 |
| C=CC(N)(O)C(C)(Br)Br | -0.47 | 2.74 |
| CC(Br)(Br)[C@@]1([NH3+])[CH-][C@H]1O | 2.79 | 3.03 |
| CC(Br)(Br)C1(N)C=C1.O | 1.55 | 3.63 |